Loss of ammonia: 6 computed examples (gas phase, no zero-point energy; products apart; closed-shell steps only; machine-learned potential)

reaction energy, barrier in kcal/mol
CCC(C=O)CN | C=C(C=O)CC.N | 9.5 ± 0.5 | 56.5 ± 0.5
C=C(CC(C)(N)N)C(S)Br | C=C(CC(C)=N)C(S)Br.N | 12.4 ± 0.7 | 57.4 ± 0.7
NC1(N)CCCC1=S | N.N=C1CCCC1=S | 13.0 ± 0.6 | 59.2 ± 0.6
CC(CO)OCNN | CC(CO)OC=N.N | -20.2 ± 0.6 | 76.6 ± 2.1
C=C(CNC)OC(C)(C)N | C=C(C)OC(=C)CNC.N | 18.8 ± 0.7 | 77.4 ± 0.7
C[C@H](O)[C@](C)(N)CCl | C=C(CCl)C(C)O.N | 19.8 ± 0.6 | 82.4 ± 0.6